Easiest calculated reactions found for C#CC1=CC(=O)C=CC1=O, by partner (gas phase, electronic energies; relative to separate molecules; products in contact; from a machine-learned potential)

- hydroxylamine → C#CC1=C([O-])C=CC(=O)C1[NH2+]O (barrier 16.0 ± 0.9 kcal/mol, reaction energy 12.7 ± 0.9 kcal/mol)
- hydrazine → C=C=C1C=C([O-])C=CC1=O.N=[NH2+] (barrier 38.9 ± 2.2 kcal/mol, reaction energy 31.1 ± 2.2 kcal/mol)
- hydrogen cyanide → O=C1C=CC(=O)C2C=NC=C=C12 (barrier 34.8 ± 0.8 kcal/mol, reaction energy 7.1 ± 0.8 kcal/mol)
- phosphaethene → O=C1C=CC(=O)C2CPC=C=C12 (barrier 10.6 ± 0.9 kcal/mol, reaction energy -27.9 ± 0.8 kcal/mol)
- 1-methoxybutadiene → COC1C=CCC=C1C1=CC(=O)C=CC1=O (barrier 17.2 ± 0.6 kcal/mol, reaction energy -57.2 ± 0.6 kcal/mol)
- hydrogen bromide → C#CC1=CC(=O)C=CC1(O)Br (barrier 18.9 ± 0.8 kcal/mol, reaction energy -8.1 ± 0.8 kcal/mol)
- formonitrile oxide → C#CC1=CC(=O)[C@@H]2ON=C[C@@H]2C1=O (barrier 9.8 ± 0.9 kcal/mol, reaction energy -35.4 ± 0.9 kcal/mol)
- furan → O=C1C=CC(=O)[C@@H]2C1=C=C[C@H]1OC=C[C@@H]21 (barrier 28.2 ± 0.6 kcal/mol, reaction energy -1.5 ± 0.6 kcal/mol)
- ozone → C#CC1=CC(=O)[C@@H]2OOO[C@@H]2C1=O (barrier 5.9 ± 0.6 kcal/mol, reaction energy -42.0 ± 0.6 kcal/mol)
- hydrogen chloride → C#CC1=CC(O)(Cl)C=CC1=O (barrier 23.6 ± 0.8 kcal/mol, reaction energy -2.8 ± 0.8 kcal/mol)